Isomers by computed energy, kcal/mol (gas phase, electronic energies; best shapes found)

isomer,energy
O=C1CCB(O)O1,0.0
OB1CC=C(O)O1,23.7 ± 0.5
O=C/C=C/B(O)O,25.2 ± 0.5
O=C=CCB(O)O,25.8 ± 0.5
OB(O)OC1=CC1,43.3 ± 0.5
OC#CCB(O)O,53.0 ± 0.5

isomer,energy
O=C(Cl)C1CC1,0.0
O=C/C=C/CCl,5.8 ± 0.4
O=C=CCCCl,6.9 ± 0.4
O=C[C@@H]1C[C@@H]1Cl,15.1 ± 0.4
OC#CCCCl,36.7 ± 0.4

isomer,energy
O=C(F)C(=O)Cc1ccccc1,0.0
O=C(F)C(=O)/C=C1/C=CC=CC1,24.2 ± 0.9
O=C(F)C(=O)/C=C1\C=CC=CC1,26.9 ± 0.8

isomer,energy
C[C@H]1N[C@H](F)C1=O,0.0
C[C@@H]1O[C@@]1(F)C=N,8.4 ± 0.5
C=C[C@@]1(O)N[C@@H]1F,18.0 ± 0.5
C[C@@H]1O[C@@]12N[C@@H]2F,35.8 ± 0.5